Loss of formic acid: 5 computed examples (electronic energies, gas phase; closed-shell steps only; ±2 kJ/mol)

(barrier; kJ/mol)
- CC/C(P)=C(/C)OC=O → C=C=C(P)CC.O=CO: 245
- C[C@@H](N)[C@@H](N)OC=O → CC(N)C=N.O=CO: 94
- CN(OCO)C(N)=S → C/N=C(\N)S.O=CO: 166
- CC(N)(Br)OC(O)O → CC(N)(O)Br.O=CO: 156
- CN(OCO)C(N)=S → C/N=C(/N)S.O=CO: 182